Isomers by computed energy, kcal/mol (gas phase, electronic energies; best shapes found)

isomer,energy
C/C(=N\CN)C(C)C=N,0.0
C[C@H]1[C@@H](N)[C@]1(C)/N=C\N,4.2 ± 0.6
C=C1C(C)CNN1CN,14.9 ± 0.6
C=C([N-]C[NH3+])C(C)C=N,43.2 ± 0.7

isomer,energy
N#C[SiH2]CCN,0.0
N=C1NCC[SiH2]1,7.9 ± 0.4
N=C1[SiH2]CC1N,29.3 ± 0.4

isomer,energy
O=C(F)N(CO)CO,0.0
C=NC(O)(F)OCO,21.5 ± 0.6
OC/N=C(\F)OCO,22.9 ± 0.6

isomer,energy
C=C1NC(C)OC1=C=CC,0.0
C=C=C(C#CC)OC(C)N,26.1 ± 0.7
C=C=C1C(C)=C1OC(C)N,45.6 ± 0.7

isomer,energy
C=NP=C=CC1CS1,0.0
C=NPC=C=CC=S,1.7 ± 0.6
C=NPC#CC1CS1,2.6 ± 0.6
C=NPC#CC(=C)S,2.8 ± 0.6
C=NPC#CCC=S,4.7 ± 0.6
CN=[PH]=C=C=C1CS1,43.9 ± 0.6

isomer,energy
C=CC[SiH2]O[N+](=C)[O-],0.0
C=CC[SiH2]C[N+](=O)[O-],7.5 ± 0.6
CC1C[SiH2]C=[N+]([O-])O1,9.4 ± 0.6
C1ON2C[SiH2]CC1O2,10.1 ± 0.6
C=CC[SiH2]CON=O,14.7 ± 0.6
C=CC[SiH2]/C=[N+](/[O-])O,19.0 ± 0.6

isomer,energy
CSC(=S)C(=N)C=S,0.0
CSC(=S)C12[CH-][S+]1N2,8.3 ± 0.6
CSC(=S)C1=CSN1,15.7 ± 0.6
CSC1=C([NH-])C2S[S+]12,30.3 ± 2.1
CS[C-]1SC2[S+]3NC123,43.4 ± 0.6

isomer,energy
C=C=C(C=S)OC,0.0
COCC#CC=S,5.5 ± 0.5
COC=C=C=CS,8.8 ± 0.5
C=[O+]CC=C=C[S-],49.8 ± 2.1

isomer,energy
CC(=O)N(N)CF,0.0
C/C(=N\N)OCF,17.2 ± 0.5
C[C@]1(O)[C@H](F)N1N,34.5 ± 0.5
C/C(O)=[N+](\[NH-])CF,47.5 ± 0.5
CC(=O)N([NH3+])[CH-]F,69.6 ± 0.6

isomer,energy
C=C(CCCl)C(C)O,0.0
CC(O)C1(CCl)CC1,5.1 ± 0.6
C[C@H]1O[C@@]1(C)CCCl,6.4 ± 0.6